Computed reactions, easiest found (electronic energies, gas phase; reactants and products apart; closed-shell steps only)

reaction, barrier, reaction energy (kJ/mol)
CCCO.NO>>CCCON.O  293 ± 9  -20 ± 2
C=CCO.c1c[nH]cn1>>OC[C@H]1C[C@@H]2N=C[C@H]1N2  116 ± 3  -28 ± 3
C=CCO.c1c[nH]cn1>>C=CCOC1NC=CN1  176 ± 3  +47 ± 3
C=CCO.c1c[nH]cn1>>C=CCOC1N=CCN1  247 ± 3  +31 ± 3
OCS.c1c[nH]cn1>>C=O.S.c1c[nH]cn1  101 ± 2  +69 ± 2
OCS.c1c[nH]cn1>>SCOC1NC=CN1  157 ± 2  +45 ± 2
NCO.c1c[nH]cn1>>NCOC1NC=CN1  174 ± 2  +48 ± 2
NCO.c1c[nH]cn1>>NCOC1CN=CN1  238 ± 2  +7 ± 2
NCO.c1c[nH]cn1>>NCOC1C=NCN1  263 ± 2  +44 ± 2
NCO.c1c[nH]cn1>>OCNC1CNC=N1  274 ± 2  +4 ± 2
CC#CCO.c1c[nH]cn1>>CC1=C(CO)[C@H]2C=N[C@@H]1N2  129 ± 3  -35 ± 3
CC#CCO.c1c[nH]cn1>>CC1=C(CO)[C@H]2N=C[C@@H]1N2  129 ± 3  -33 ± 3
CC#CCO.c1c[nH]cn1>>C=C=C(CO)C1NC=CN1  174 ± 3  +51 ± 3
CC#CCO.c1c[nH]cn1>>C/C(=C\CO)C1C=NC=N1  207 ± 3  -78 ± 3
CC#CCO.c1c[nH]cn1>>C/C=C(\CO)C1C=NC=N1  214 ± 3  -79 ± 3
CC#CCO.c1c[nH]cn1>>C/C=C(\CO)C1N=CC=N1  223 ± 3  -85 ± 3
C#CCO.c1c[nH]cn1>>OCC1=C[C@H]2N=C[C@@H]1N2  125 ± 3  -37 ± 3
C#CCO.c1c[nH]cn1>>C=C(CO)C1C=NC=N1  190 ± 3  -95 ± 3
C#CCO.c1c[nH]cn1>>OC/C=C/n1ccnc1  240 ± 3  -152 ± 3
C#CCO.c1c[nH]cn1>>C=C(CO)n1ccnc1  273 ± 3  -153 ± 3
C=CC(=C)C.OCc1cccs1>>C=C(C)CCC1C=CS/C1=C\O  182 ± 4  -28 ± 4
C=CC(=C)C.OCc1cccs1>>C=CC(=C)CC1C=C(CO)SC1  192 ± 4  -16 ± 4
C=CC(=C)C.CP(C)CO>>C=C(C)[C@H](C)[C@@H](O)P(C)C  207 ± 9  -98 ± 3
C=CC(=C)C.CP(C)CO>>C=C(C)C(C)CP(C)CO  239 ± 9  -82 ± 3
C=CC(=C)C.CP(C)CO>>CC(C)=CCCP(C)CO  240 ± 9  -81 ± 3
C=CC(=C)C.CP(C)CO>>C=CC(C)COCP(C)C  240 ± 3  -44 ± 3
C=CC(=C)C.CP(C)CO>>C/C=C(/C)CCP(C)CO  248 ± 9  -81 ± 3